Computed reactions and their energies (electronic energies, gas phase; ±0.02 eV)

# BC/C(Cl)=C(\O)C=C

| product | reaction energy (eV) | kind |
|---|---|---|
| C=C[C@@H](O)[C@@]1(Cl)BC1 | +0.80 |  |
| C=CC12[OH+][BH-]1CC2Cl | -0.01 |  |
| BO/C(=C\C)C(=C)Cl | -1.35 |  |
| B/C=C(Cl)/C(O)=C\C | -0.05 | [1,5] hydrogen shift |